[1,3] shift of a group, calculated barrier and reaction energy (electronic energies, gas phase; closed-shell steps only; machine-learned potential)

barrier, reaction energy in kJ/mol
CCC(Cl)/C(N)=C(\C)N>>CC/C=C(/N)C(C)(N)Cl  97 ± 3  +17 ± 3
C=NC1C(C)=C1O>>CC1=C(O)CN=C1  120 ± 2  -232 ± 2
C=C=NC(=O)C=O>>N#CCC(=O)C=O  184 ± 2  -93 ± 2
COC1C=CN(S)C1>>CO[C@H]1CN=C[C@H]1S  206 ± 9  -58 ± 2
C/C(Br)=C(/S)OCS>>CC(Br)(CS)C(=O)S  206 ± 9  -120 ± 2
NC1C2=CCCP1CO2>>N[C@H]1C(=O)[C@@H]2CCP1C2  217 ± 9  -201 ± 3
C/N=C(\C#CF)OC>>CN(C)C(=O)C#CF  235 ± 2  -71 ± 2
CC=C=CPC>>C/C=C(/C)C=P  335 ± 2  -51 ± 2